Calculated relative energies of isomers, kcal/mol (electronic energies, gas phase; best shapes found; from a machine-learned potential, ±0.7 kcal/mol)

| isomer | energy |
|---|---|
| O=C(O)C/N=C(/Br)OOCl | 0 |
| O=C(Cl)C/N=C(/Br)OOO | 23 |
| OC1(Cl)CN=C(Br)OOO1 | 24 |